Lowest calculated barriers found (gas phase, no zero-point energy; from a machine-learned potential, ±3 kJ/mol)

product, reaction energy, barrier (kJ/mol)

Start: CCC1=C[C@H]([SiH3])[C@@H]1CC
CC/C=C(\C=C\[SiH3])CC	-41	162  (ring opening)